Easiest reactions found, calculated (gas phase, no zero-point energy; relative to separate molecules; closed-shell steps only; machine-learned potential)

**BC.CC(C)(C)c1ccco1**
  CBC1CC=C(C(C)(C)C)O1   energy change -65 ± 3 kJ/mol, barrier 22 ± 3 kJ/mol  (addition)
  CC(C)(C)C1(C)[BH2-][O+]=CC=C1   energy change -61 ± 3 kJ/mol, barrier 153 ± 3 kJ/mol
  BCC1(C(C)(C)C)C=CCO1   energy change -1 ± 3 kJ/mol, barrier 190 ± 3 kJ/mol  (addition)

**C1=CCC=C1.O=CB(O)O**
  OB(O)[C@@H]1O[C@H]2C=C[C@@H]1C2   energy change -63 ± 3 kJ/mol, barrier 86 ± 3 kJ/mol  ([4+2] cycloaddition)
  OB(O)[C@@H]1O[C@@H]2C=C[C@H]1C2   energy change -65 ± 3 kJ/mol, barrier 90 ± 3 kJ/mol  ([4+2] cycloaddition)
  OB(O)C(O)C1C=CC=C1   energy change -68 ± 3 kJ/mol, barrier 115 ± 3 kJ/mol  (addition)
  O=C(B(O)O)C1CC=CC1   energy change -80 ± 3 kJ/mol, barrier 158 ± 3 kJ/mol  (addition)
  OB(O)COC1C=CC=C1   energy change -14 ± 3 kJ/mol, barrier 196 ± 3 kJ/mol  (addition)

**CS.c1coc(-c2ccco2)c1**
  CSC1(c2ccco2)C=CCO1   energy change 8 ± 4 kJ/mol, barrier 159 ± 4 kJ/mol  (addition)
  CSC1C=C(c2ccco2)OC1   energy change -23 ± 4 kJ/mol, barrier 184 ± 4 kJ/mol  (addition)
  CSC1CC=C(c2ccco2)O1   energy change -31 ± 4 kJ/mol, barrier 211 ± 4 kJ/mol  (addition)
  CSC1(c2ccco2)CC=CO1   energy change -13 ± 4 kJ/mol, barrier 211 ± 9 kJ/mol  (addition)
  SC[C@@H]1C=C[C@@H](c2ccco2)O1   energy change -6 ± 4 kJ/mol, barrier 280 ± 4 kJ/mol  (addition)

**O[C@@H]1[C@@H]2OCN[C@H]1O2**
  O=CC(O)/C=[NH+]\C[O-]   energy change 67 ± 2 kJ/mol, barrier 93 ± 2 kJ/mol
  O=COCN/C=C\O   energy change -79 ± 2 kJ/mol, barrier 203 ± 2 kJ/mol
  O[C@H]1C=NCO[C@@H]1O   energy change -73 ± 2 kJ/mol, barrier 232 ± 2 kJ/mol
  O=CC1OCNCO1   energy change -46 ± 2 kJ/mol, barrier 333 ± 2 kJ/mol

**CN(C)C.O=Cc1ccco1**
  CN(C)CC(O)c1ccco1   energy change -61 ± 3 kJ/mol, barrier 371 ± 9 kJ/mol  (addition)

**O=C[SiH3].c1ccoc1**
  [SiH3][C@@H]1O[C@H]2C=C[C@@H]1O2   energy change -12 ± 2 kJ/mol, barrier 79 ± 2 kJ/mol  ([4+2] cycloaddition)
  [SiH3][C@@H]1O[C@@H]2C=C[C@H]1O2   energy change -10 ± 2 kJ/mol, barrier 80 ± 2 kJ/mol  ([4+2] cycloaddition)
  O=C[SiH2]C1C=CCO1   energy change -29 ± 2 kJ/mol, barrier 143 ± 2 kJ/mol  (addition)
  O=C([SiH3])C1C=CCO1   energy change -51 ± 2 kJ/mol, barrier 186 ± 3 kJ/mol  (addition)
  O=C[C@@H]1C=C[C@H]([SiH3])O1   energy change -45 ± 2 kJ/mol, barrier 190 ± 2 kJ/mol